Calculated reactions, lowest barriers found (gas phase, electronic energies; reactants and products apart; closed-shell steps only)

# CNPC(C)=O.N=CC(N)CO

| product | barrier (kcal/mol) | reaction energy (kcal/mol) |
|---|---|---|
| CN/P(=[NH+]/CC(N)CO)=C(\C)[O-] | 40.9 ± 0.8 | -27.6 ± 0.8 |

* * *

# C=C(C)C(C)C(C)=C=CC

| product | barrier (kcal/mol) | reaction energy (kcal/mol) |
|---|---|---|
| C=CC(=C)C.CC#CCC | 56.1 ± 0.4 | +21.5 ± 0.4 |